Lowest calculated barriers found (electronic energies, gas phase; products apart; ±0.5 kcal/mol)

CC1(N)CCN=N1

| product | barrier (kcal/mol) | reaction energy (kcal/mol) | kind |
|---|---|---|---|
| CC1=NN=CC1.N | 49.8 | 9.5 | loss of ammonia |
| CC(=N)CCN=N | 56.9 | 17.0 |  |
| CC1(N)CC=[NH+][N-]1 | 68.2 | 21.7 | [1,2] hydrogen shift |
| CC12CCNN1N2 | 86.1 | 32.2 |  |
| NC12CCNN1C2 | 91.0 | 28.4 |  |
| CC/N=N\C(C)=N | 99.3 | 22.4 |  |